[1,6] shift of a group, calculated reaction energy and barrier (gas phase, no zero-point energy; machine-learned potential)

reaction energy, barrier in kcal/mol
O=C([O-])CCC1CO1 | O=C1CCC([O-])CO1 | 3.7 ± 0.3 | 20.5 ± 0.3
NC(=O)/C(F)=C\C1=CS1 | O=C1[NH2+]C=C([S-])C=C1F | 4.3 ± 0.7 | 26.7 ± 0.7
O=C([O-])[C@@H](Br)C[C@@H]1CO1 | O=C1OC[C@H]([O-])C[C@@H]1Br | 8.1 ± 0.6 | 23.6 ± 0.6
O=C([O-])CCC1CC1 | [CH2-]C1CCC(=O)OC1 | 41.9 ± 0.4 | 48.2 ± 0.4